Easiest reactions found, calculated (gas phase, electronic energies; products apart; closed-shell steps only)

Reactions of COC#CCS(C)(=O)=O

| product | barrier (kcal/mol) | reaction energy (kcal/mol) | kind |
|---|---|---|---|
| COC#CC=S(C)(=O)O | 61.8 ± 0.6 | +40.6 ± 0.6 | [1,3] hydrogen shift |
| C=S(=O)(O)CC#COC | 65.2 ± 0.6 | +46.7 ± 0.6 | [1,3] hydrogen shift |
| CO[C]/C=C\S(C)(=O)=O | 71.2 ± 0.6 | +24.1 ± 0.6 | [1,2] hydrogen shift |
| C=S1(=O)CC=C(OC)O1 | 88.6 ± 0.6 | +11.2 ± 0.7 |  |
| C=S1(=O)C/C(=C/OC)O1 | 104.8 ± 0.6 | +31.5 ± 0.7 |  |

Reactions of CSCC#Cc1cccs1

| product | barrier (kcal/mol) | reaction energy (kcal/mol) | kind |
|---|---|---|---|
| C=C=Cc1cccs1.C=S | 43.9 ± 0.7 | +26.8 ± 0.7 |  |
| CSC=C=C=C1CC=CS1 | 76.2 ± 0.7 | +26.0 ± 0.7 | [1,5] hydrogen shift |
| CSCC1=C=C=CC=CS1 | 90.3 ± 0.7 | +57.8 ± 0.7 | [1,3] shift of a group |
| CSCC#CC=C=CC=S | 107.1 ± 0.7 | +50.1 ± 0.7 |  |

Reactions of C#CCCOC

| product | barrier (kcal/mol) | reaction energy (kcal/mol) | kind |
|---|---|---|---|
| C#CC=C.CO | 65.9 ± 0.2 | +15.6 ± 0.2 | loss of methanol |
| C=C=CCOC | 72.2 ± 0.2 | +0.1 ± 0.2 | [1,3] shift of a group |
| COC=C1CC1 | 75.0 ± 0.3 | +2.0 ± 0.2 |  |
| C=C1CCOC1 | 77.4 ± 2.0 | -30.0 ± 0.2 |  |
| C=C1CC1OC | 79.8 ± 2.0 | +7.1 ± 0.2 |  |
| C#CCC.C=O | 90.0 ± 2.0 | +8.7 ± 0.2 | loss of formaldehyde |
| C=C=CC.C=O | 91.5 ± 0.3 | +8.0 ± 0.3 | loss of formaldehyde |
| C#CC(C)OC | 105.7 ± 0.3 | -0.5 ± 0.2 |  |